Retro-[2+2] cycloaddition, calculated (electronic energies, gas phase; products apart; closed-shell steps only; ±0.02 eV)

(reaction energy; eV)
- O=C[C@H]1C[C@H](F)[C@H]1F → C=CC=O.F/C=C\F: 1.23
- F/C(Br)=C/C1C=CO1 → C#C.O=C/C=C(/F)Br: 0.62
- NC1C(=O)SN1N → N/C=N\N.O=C=S: -1.18
- N[C@@H]1O[C@H](O)O1 → NC=O.O=CO: -0.86
- N[C@H]1CO[C@@H]1CF → C=CN.O=CCF: 0.22
- C[C@H]1O[C@@](C)(Br)[C@H]1P → C/C=C\P.CC(=O)Br: 0.11